Calculated reactions, lowest barriers found (gas phase, no zero-point energy; reactants and products apart; ±3 kJ/mol)

From C[C@@H](Cl)C[C@H](N)F
→ CC(Cl)CC=N.F: Ea = 189 kJ/mol   ΔE 73 kJ/mol  (loss of hydrogen fluoride)
From C=C=CC(C)=S.N/C=C(\O)PCl
→ C=C[C@@H](C(C)=S)[C@H](N)/C(O)=P/Cl: Ea = 59 kJ/mol   ΔE -129 kJ/mol  (addition)
→ C=C[C@@H](C(C)=S)[C@@H](N)C(=O)PCl: Ea = 113 kJ/mol   ΔE -128 kJ/mol  (addition)
→ C#C[C@@H](C(C)=S)[C@H](N)[C@@H](O)PCl: Ea = 137 kJ/mol   ΔE -33 kJ/mol  (addition)
From C#C/C(SN=C=S)=C(\N)C=N
→ C#CC(=S)C(N)(C=N)SC#N: Ea = 84 kJ/mol   ΔE 48 kJ/mol  ([3,3] sigmatropic shift)
→ C=C=C(SN=C=S)C(=N)C=N: Ea = 217 kJ/mol   ΔE 31 kJ/mol  ([1,5] hydrogen shift)
→ N=CC1(N)C2=C=CSC1=NS2: Ea = 318 kJ/mol   ΔE 270 kJ/mol
From NC(Cl)CNOCCO
→ Cl.N=CCNOCCO: Ea = 137 kJ/mol   ΔE 85 kJ/mol  (loss of hydrogen chloride)
→ C=CONCC(N)Cl.O: Ea = 343 kJ/mol   ΔE 60 kJ/mol  (loss of water)
→ N[C@@H](Cl)[C@@H](N)OCCO: Ea = 363 kJ/mol   ΔE -142 kJ/mol